Computed reactions, easiest found (gas phase, no zero-point energy; products apart; closed-shell steps only; machine-learned potential)

reactant: CNC(O)=C=C1CC1
product: CCC#CC(=O)NC
barrier: 27.4 ± 0.6 kcal/mol
reaction energy: -44.3 ± 0.6 kcal/mol

reactant: CNC(O)=C=C1CC1
product: CNC(=O)C=C1CC1
barrier: 28.2 ± 0.6 kcal/mol
reaction energy: -40.8 ± 0.6 kcal/mol

reactant: CNC(O)=C=C1CC1
product: CCC#C/C(O)=N/C
barrier: 35.8 ± 0.6 kcal/mol
reaction energy: -29.1 ± 0.6 kcal/mol

reactant: CNC(O)=C=C1CC1
product: C/N=C(\O)C=C1CC1
barrier: 36.4 ± 0.6 kcal/mol
reaction energy: -27.6 ± 0.6 kcal/mol

reactant: CNC(O)=C=C1CC1
product: CN.O=C=C=C1CC1
barrier: 37.8 ± 0.6 kcal/mol
reaction energy: 17.5 ± 0.6 kcal/mol

---

reactant: CCON1CC(C)C(Cl)=NS1
product: CC1=C(Cl)N=S=NC1.CCO
barrier: 42.3 ± 0.8 kcal/mol
reaction energy: -2.1 ± 0.8 kcal/mol

reactant: CCON1CC(C)C(Cl)=NS1
product: CC1C=NSN=C1Cl.CCO
barrier: 42.6 ± 2.1 kcal/mol
reaction energy: -20.6 ± 0.8 kcal/mol

reactant: CCON1CC(C)C(Cl)=NS1
product: C=C.CC1CN(O)SN=C1Cl
barrier: 73.4 ± 0.8 kcal/mol
reaction energy: 20.9 ± 0.8 kcal/mol

reactant: CCON1CC(C)C(Cl)=NS1
product: CC1C(Cl)=NS2=NC12.CCO
barrier: 85.7 ± 0.8 kcal/mol
reaction energy: 17.5 ± 0.8 kcal/mol

---

reactant: CCONC(C)(C)C
product: CC(C)(C)N.CC=O
barrier: 73.1 ± 2.1 kcal/mol
reaction energy: -26.2 ± 0.6 kcal/mol